Loss of hydrogen fluoride, calculated (gas phase, electronic energies; products apart, ions in contact; closed-shell steps only; machine-learned potential, ±0.03 eV)

(barrier, reaction energy; eV)
CC[C@]1(F)C[C@H]1O → C=C(C=O)CC.F: 1.79, -0.45
N#CCC([O-])(F)CC(F)(F)F → F.N#C/C=C(/[O-])CC(F)(F)F: 0.57, -0.41
C/C(F)=C(\Br)C(N)=O → C=C=C(Br)C(N)=O.F: 3.08, 1.11
CCCC/C=N\F → CCCCC#N.F: 2.71, -1.96
C[C@H]1OC[C@H](F)C(O)=C1Cl → CC1=C(Cl)C(O)=CCO1.F: 2.89, 0.46
C=CC(F)(F)/C=C\C → C=C/C=C(\F)C=C.F: 2.62, 0.46
CC/C(F)=C(\C)N(C)C → CC=C=C(C)N(C)C.F: 3.08, 0.89
CCOP(C)C(F)S → CCOP(C)C=S.F: 2.05, 0.48
O[BH2-][NH2+]CCF → CCNBO.F: 3.03, -1.46
CC(C)(F)/N=N/C1CO1 → C=C(C)/N=N/C1CO1.F: 2.77, 0.68
O=C(F)CN1CC[SiH2]C1 → F.O=C1CN2CC[SiH]1C2: 3.06, 0.87
CC[C@]1(F)C[C@H]1O → C/C=C1/CC1O.F: 2.77, 0.99
N=C1CC(F)=NC(O)C1 → F.N=C1C=C=NC(O)C1: 3.66, 2.43
C[C@H]1CP[C@@](C)(CF)O1 → C[C@@]12CC[C@@H](CP1)O2.F: 3.87, -0.08